COc1ccc(C=N)cc1 with 6 partners: lowest calculated barriers found (gas phase, electronic energies; relative to separate molecules; from a machine-learned potential, ±4 kJ/mol)

- methanethiol → COc1ccc(C(N)SC)cc1 (barrier 113 kJ/mol, reaction energy -64 kJ/mol)
- hydrogen bromide → COC1(Br)C=CC(C=N)=CC1 (barrier 136 kJ/mol, reaction energy 56 kJ/mol)
- 1,3-butadiene → C=C[C@H]1C[C@@H]2C=C(C=N)[C@H]1C=C2OC (barrier 146 kJ/mol, reaction energy 7 kJ/mol)
- vinyl alcohol → CO[C@@]12C=C[C@@](C=N)(C=C1)[C@H](O)C2 (barrier 157 kJ/mol, reaction energy 29 kJ/mol)
- nitrone → COc1ccc(C=N)c(CN(C)O)c1 (barrier 168 kJ/mol, reaction energy -79 kJ/mol)
- isoprene → C=C=C(C)CC(N)c1ccc(OC)cc1 (barrier 175 kJ/mol, reaction energy -3 kJ/mol)